Computed reactions, easiest found (gas phase, electronic energies; reactants and products apart; from a machine-learned potential, ±0.7 kcal/mol)

reaction, barrier, reaction energy (kcal/mol)
C1CSON1.S=C=C1NN1>>[S-]C(=C1NN1)[NH+]1CCSO1,4,-8
C=C1N(N)COC1(O)SC>>C=C(C(=O)SC)N(N)CO,38,-7
C=C1N(N)COC1(O)SC>>C=C1C(=O)OCN1N.CS,39,-2
C=C1N(N)COC1(O)SC>>CS/C(O)=C(/C)N(N)C=O,77,-12